Calculated reactions, lowest barriers found (electronic energies, gas phase; reactants and products apart; closed-shell steps only)

Reactions of C=COC1=CN1O
  C=COC1(O)C=N1   ΔE = -2.58 ± 0.02 eV   barrier 0.75 ± 0.02 eV  ([1,3] shift of a group)
  C=COC(=C)N=O   ΔE = -1.65 ± 0.02 eV   barrier 1.28 ± 0.09 eV
  C#CN(O)CC=O   ΔE = -1.30 ± 0.02 eV   barrier 1.84 ± 0.02 eV
  OC[C@@H]1O[C@@]12C=N2   ΔE = -1.85 ± 0.02 eV   barrier 2.05 ± 0.02 eV
  C=COC1=[N+]([O-])C1   ΔE = -0.11 ± 0.02 eV   barrier 2.15 ± 0.02 eV  ([1,3] hydrogen shift)
  C=COC1C=[N+]1[O-]   ΔE = -0.45 ± 0.02 eV   barrier 2.79 ± 0.03 eV  ([1,3] hydrogen shift)

* * *

Reactions of C=C(S)SNC.CC1(N)CN1S
  CNS[C@@H](S)CN[C@@]1(C)CN1S   ΔE = -0.71 ± 0.04 eV   barrier 2.09 ± 0.04 eV  (addition)

* * *

Reactions of N#C/C(=C/S)C(N)S
  N#C/C(C=S)=C\N.S   ΔE = +0.19 ± 0.02 eV   barrier 0.82 ± 0.02 eV  (loss of hydrogen sulfide)
  N#C/C(C=S)=C/N.S   ΔE = +0.40 ± 0.02 eV   barrier 0.96 ± 0.03 eV  (loss of hydrogen sulfide)
  N#C/C(=C/S)C([NH3+])[S-]   ΔE = +0.72 ± 0.02 eV   barrier 1.28 ± 0.02 eV  ([1,3] hydrogen shift)
  N#C/C(C=N)=C/S.S   ΔE = +0.65 ± 0.02 eV   barrier 1.84 ± 0.02 eV  (loss of hydrogen sulfide)
  N=C=C=CS.N=CS   ΔE = +2.39 ± 0.02 eV   barrier 2.76 ± 0.02 eV
  N=C=C(C=S)C(N)S   ΔE = +0.83 ± 0.02 eV   barrier 3.45 ± 0.03 eV  ([1,5] hydrogen shift)

* * *

Reactions of FC1=CCN=N1.O=C(F)OCF
  FCO[C@@]1(F)ON2C[C@H]1C(F)=N2   ΔE = +1.31 ± 0.04 eV   barrier 2.08 ± 0.04 eV  ([4+2] cycloaddition)

* * *

Reactions of C/C=C(\F)C=O.[C-]#[N+]NC=O
  CC(C#[N+]NC=O)/C(F)=C/[O-]   ΔE = +0.60 ± 0.09 eV   barrier 1.03 ± 0.03 eV  (addition)
  [C-]#[N+]NC(=O)C(C)/C(F)=C\O   ΔE = -0.76 ± 0.03 eV   barrier 1.88 ± 0.03 eV  (addition)
  C/C=C\F.[C-]#[N+]N(C=O)C=O   ΔE = -0.02 ± 0.03 eV   barrier 2.95 ± 0.03 eV

* * *

Reactions of C[C@@H]1CN[C@]1(F)N(C)C
  CC1CN=C1N(C)C.F   ΔE = +0.39 ± 0.03 eV   barrier 0.92 ± 0.03 eV  (loss of hydrogen fluoride)
  CC(CF)C(=N)N(C)C   ΔE = -0.39 ± 0.03 eV   barrier 3.07 ± 0.03 eV

* * *

Reactions of C=C(NON)C(C)(CC)CO
  C=C([NH+](N)[O-])C(C)(CC)CO   ΔE = -0.09 ± 0.03 eV   barrier 1.16 ± 0.09 eV  ([1,2] shift of a group)

* * *

Reactions of C#CCSC.CC1(O)CON1
  C=C(CSC)OC1(C)CON1   ΔE = -1.24 ± 0.03 eV   barrier 2.26 ± 0.03 eV  (addition)